Retro-[2+1] cycloaddition: 4 computed examples (gas phase, no zero-point energy; closed-shell steps only; machine-learned potential)

barrier in kcal/mol
FC1OC1=S → O=CF.[C-]#[S+]: 27.3 ± 0.4
CC/N=C1\C(=O)\C1=C/OC → CCN=C=C=COC.[C-]#[O+]: 30.9 ± 0.7
CC[C@@]1(N=N)O[C@H]1C → CC=O.CCC#[N+][NH-]: 34.9 ± 0.6
B[C@@]1(SC)C[C@@H]1C → C=CC.[BH2-]=C=[S+]C: 64.5 ± 2.1